Computed reactions, easiest found (gas phase, electronic energies; products apart; closed-shell steps only; from a machine-learned potential)

reactant: C[C@@H](Br)[C@@]1(C)CC[C@@H]1C
product: Br.C=C[C@@]1(C)CC[C@@H]1C
reaction energy: 24.5 ± 0.7 kcal/mol
barrier: 51.5 ± 0.7 kcal/mol

reactant: C[C@@H](Br)[C@@]1(C)CC[C@@H]1C
product: C=C(C)C(C)Br.C=CC
reaction energy: 22.4 ± 0.6 kcal/mol
barrier: 64.5 ± 2.1 kcal/mol

* * *

reactant: CN[C@@]1(CN)NC=NC[C@H]1C
product: C=CC/N=C\NC(CN)NC
reaction energy: 26.6 ± 0.8 kcal/mol
barrier: 112.6 ± 0.8 kcal/mol

reactant: CN[C@@]1(CN)NC=NC[C@H]1C
product: C=N/C=N\C(CC)(CN)NC
reaction energy: 28.6 ± 0.8 kcal/mol
barrier: 113.3 ± 0.8 kcal/mol

* * *

reactant: CSN/C(O)=N\C(C)Cl
product: CSNC(=O)NC(C)Cl
reaction energy: -15.4 ± 0.6 kcal/mol
barrier: 29.1 ± 0.6 kcal/mol

reactant: CSN/C(O)=N\C(C)Cl
product: C=S.CC(Cl)NC(=N)O
reaction energy: 11.9 ± 0.6 kcal/mol
barrier: 44.5 ± 0.7 kcal/mol

reactant: CSN/C(O)=N\C(C)Cl
product: C/C(Cl)=N/C(=N)O.CS
reaction energy: 6.8 ± 0.6 kcal/mol
barrier: 58.3 ± 0.6 kcal/mol

reactant: CSN/C(O)=N\C(C)Cl
product: C/C=N\C(=N)O.CSCl
reaction energy: 15.4 ± 0.6 kcal/mol
barrier: 61.5 ± 0.7 kcal/mol

reactant: CSN/C(O)=N\C(C)Cl
product: C=S.CC(Cl)/N=C(\N)O
reaction energy: 9.6 ± 0.6 kcal/mol
barrier: 67.5 ± 0.6 kcal/mol